N=C=NCCCl with 10 partners: lowest calculated barriers found (gas phase, no zero-point energy; relative to separate molecules; products apart, ions in contact)

| partner | products | barrier (kcal/mol) | reaction energy (kcal/mol) |
|---|---|---|---|
| hydrogen chloride | N/C(Cl)=N/CCCl | 11.4 ± 0.5 | -18.8 ± 0.5 |
| phosphaethene | CPN(C#N)CCCl | 14.8 ± 0.6 | -36.9 ± 0.6 |
| N,N-dimethylvinylamine | CC(N(C)C)N(C#N)CCCl | 15.4 ± 0.8 | -22.6 ± 0.8 |
| ozone | [NH+]#C/N=C\CCl.[O-]OO | 22.7 ± 2.1 | 9.7 ± 2.1 |
| hydrogen fluoride | N/C(F)=N/CCCl | 24.4 ± 0.5 | -18.0 ± 0.5 |
| methyl azide | Cn1nn[nH]/c1=N\CCCl | 25.6 ± 0.7 | -27.2 ± 0.7 |
| hydrogen sulfide | N/C(S)=N/CCCl | 28.9 ± 0.5 | -20.9 ± 0.5 |
| ethanol | CCOC(=N)NCCCl | 33.6 ± 0.6 | -26.4 ± 0.6 |
| pyrrole | C1=CN=CC1.N#CNCCCl | 34.0 ± 0.8 | 12.6 ± 0.8 |
| hydrogen cyanide | N#C/C(N)=N\CCCl | 35.3 ± 0.6 | -23.9 ± 0.6 |